Computed reactions, easiest found (gas phase, electronic energies; relative to separate molecules)

Reactions of C/C=C/NC(C)=O.C=COC

| product | barrier (kJ/mol) | reaction energy (kJ/mol) | kind |
|---|---|---|---|
| C/C=C/N=C(/C)OC(C)OC | 172 ± 3 | -9 ± 3 | addition |
| COCCC(C)/C=N/C(C)=O | 176 ± 9 | -58 ± 3 | addition |